Calculated reactions, lowest barriers found (gas phase, no zero-point energy; reactants and products apart; ±0.7 kcal/mol)

Reactant: C#CP/C=C\F.ClC1CC=CC1
Product: C#C/P=C/[C@@H](F)[C@H]1CC[C@@H](Cl)C1
Reaction energy: -28.9 kcal/mol
Barrier: 24.7 kcal/mol

Reactant: C#CP/C=C\F.ClC1CC=CC1
Product: F/C=C\P/C=C/[C@@H]1C=C[C@@H](Cl)C1
Reaction energy: -36.4 kcal/mol
Barrier: 31.6 kcal/mol

Reactant: C#CP/C=C\F.ClC1CC=CC1
Product: C=C(P/C=C\F)[C@@H]1C=C[C@H](Cl)C1
Reaction energy: -36.7 kcal/mol
Barrier: 35.0 kcal/mol

Reactant: C=C(S)N(C)OC
Product: C=C([S-])[NH+](C)OC
Reaction energy: 14.8 kcal/mol
Barrier: 27.1 kcal/mol

Reactant: C=C(S)N(C)OC
Product: C/N=C(\C)S.C=O
Reaction energy: -27.4 kcal/mol
Barrier: 33.6 kcal/mol

Reactant: C=C(S)N(C)OC
Product: CON(C)C(C)=S
Reaction energy: -15.9 kcal/mol
Barrier: 42.8 kcal/mol